Calculated reactions (electronic energies, gas phase; relative to separate molecules; machine-learned potential)

**CP1CCC1=S**

| product | barrier (kcal/mol) | kind |
|---|---|---|
| C=C1SP1(=C)C | 50.7 ± 2.0 | [2,3] sigmatropic shift |
| CP1CC=C1S | 55.7 ± 0.4 |  |
| CC12CCP1S2 | 56.7 ± 2.1 |  |
| C=PCCC=S | 58.2 ± 2.0 |  |
| C=CC(=S)PC | 63.0 ± 0.5 |  |

---

**COPN.NCC1=NC1=O**

| product | barrier (kcal/mol) | kind |
|---|---|---|
| COP(N)OC1=C(CN)N1 | 43.0 ± 2.1 | addition |